Calculated start, saddle point and product (gas phase, electronic energies; machine-learned potential, ±0.7 kcal/mol)

CS(=O)(=O)OCCC(F)F → C=CC(F)F.CS(=O)(=O)O

18
reactant, positions in Å
C 0.61 -0.72 -1.36
C -0.15 0.38 -0.63
O -1.21 -0.18 0.16
S -0.90 -0.57 1.66
C -1.18 0.95 2.50
O -1.91 -1.49 2.03
O 0.48 -0.90 1.78
C 1.49 -0.14 -2.42
F 2.37 0.75 -1.87
F 2.23 -1.12 -3.00
H 1.22 -1.28 -0.65
H -0.10 -1.40 -1.83
H 0.53 0.97 -0.01
H -0.66 1.04 -1.33
H -0.98 0.78 3.55
H -2.22 1.24 2.36
H -0.51 1.71 2.11
H 0.95 0.39 -3.21

18
transition state, 44 kcal/mol above the reactant
C 0.22 -0.48 -1.56
C -1.03 0.13 -1.40
O -1.71 -0.08 0.45
S -0.85 -0.66 1.51
C -0.03 0.69 2.27
O -1.56 -1.38 2.51
O 0.22 -1.45 0.84
C 1.43 0.40 -1.67
F 1.31 1.45 -0.82
F 2.54 -0.29 -1.31
H 0.31 -1.02 -0.37
H 0.25 -1.37 -2.18
H -1.11 1.19 -1.27
H -1.92 -0.38 -1.72
H 0.64 0.29 3.02
H -0.78 1.32 2.73
H 0.53 1.24 1.50
H 1.61 0.80 -2.67

18
product, +11 kcal/mol relative to the reactant
C 0.32 -0.33 -2.16
C -0.95 0.01 -1.95
O -2.03 0.06 1.01
S -1.06 -0.55 1.85
C 0.10 0.68 2.35
O -1.43 -1.31 2.99
O -0.16 -1.50 0.96
C 1.48 0.51 -1.73
F 1.06 1.56 -0.97
F 2.31 -0.23 -0.95
H -0.21 -1.20 0.04
H 0.60 -1.25 -2.67
H -1.22 0.92 -1.44
H -1.75 -0.64 -2.28
H 0.89 0.19 2.91
H -0.45 1.38 2.98
H 0.48 1.18 1.47
H 2.06 0.91 -2.55

Bond lengths, start to saddle to product (Å; atoms in order): C1–H11 1.09, 1.31, 2.42; C2–O3 1.44, 1.98, 3.15; O7–H11 2.57, 1.29, 0.97